Calculated reactions, lowest barriers found (gas phase, no zero-point energy; relative to the pair in contact; products in contact; from a machine-learned potential, ±1.8 kJ/mol)

# C=[O+]C.O=S=O

| product | barrier (kJ/mol) | reaction energy (kJ/mol) |
|---|---|---|
| C[O+]1COS1=O | 106 | 98 |
| C=[O+]CO[SH]=O | 166 | 131 |
| C/[O+]=C\O[SH]=O | 196 | 42 |
| C=O.CO[S+]=O | 222 | 43 |
| C=[O+]CS(=O)O | 227 | 108 |
| C=[O+]S(C)(=O)=O | 283 | 56 |